[1,3] hydrogen shift, calculated barrier and reaction energy (gas phase, electronic energies; closed-shell steps only; from a machine-learned potential)

(barrier, reaction energy; kcal/mol)
- O=C1CC2N=C2CP1Cl → OC1=CC2N=C2CP1Cl: 67.0 ± 0.6, 6.9 ± 0.6
- CSC(F)CN=O → C/[S+]=C(\F)CN[O-]: 45.6 ± 0.5, 29.4 ± 2.1
- NC(=O)CO → [NH3+]/C([O-])=C/O: 77.9 ± 0.4, 48.9 ± 0.3
- NC(=O)CCCl → N=C(O)CCCl: 46.3 ± 0.4, 11.9 ± 0.4
- OCCc1cc([SiH3])no1 → OCCC1=CC(=[SiH2])NO1: 64.2 ± 0.6, 44.4 ± 0.6
- C=C(O)C(=C=S)CCl → CC(=O)C(=C=S)CCl: 54.6 ± 0.6, -14.6 ± 0.6
- CC(=O)CCC(N)=O → CC(=O)C/C=C(\N)O: 71.1 ± 0.6, 24.6 ± 0.6
- CC(C)CC(N)=O → CC(C)CC(=N)O: 45.1 ± 0.5, 11.1 ± 0.5
- CC(=O)[C@H](N)[C@H](C)S → C/C(O)=C(\N)C(C)S: 71.7 ± 0.6, 11.3 ± 0.6
- CC(=O)c1cc(F)no1 → C=C(O)c1cc(F)no1: 70.0 ± 0.7, 9.8 ± 0.6